Calculated reaction energies (gas phase, no zero-point energy; relative to separate molecules; closed-shell steps only; ±3 kJ/mol)

From C=CCOCOC.CN(C)C

| product | reaction energy (kJ/mol) | kind |
|---|---|---|
| CCC(COCOC)N(C)C | -100 |  |